Computed reactant, transition state and product (gas phase, electronic energies; ±0.7 kcal/mol)

C/C=C(C)\C=C\C1C=N1 → C/C=C(C)\C=C\CC#N

Reactant (Å):
C 0.491 -2.079 -0.918
C 1.500 -1.281 -0.153
C 1.279 -0.195 0.606
C 2.400 0.449 1.376
C -0.032 0.447 0.780
C -0.923 0.694 -0.187
C -2.206 1.361 0.061
C -3.318 1.268 -0.867
N -2.720 2.359 -1.025
H 0.525 -1.846 -1.984
H 0.702 -3.144 -0.821
H -0.522 -1.890 -0.568
H 2.522 -1.642 -0.200
H 3.334 -0.090 1.234
H 2.172 0.467 2.443
H 2.543 1.483 1.062
H -0.260 0.795 1.786
H -0.708 0.422 -1.214
H -2.398 1.670 1.082
H -4.147 0.724 -1.293

Transition state (Å), 34.8 kcal/mol above it:
C 0.487 -1.997 -1.052
C 1.453 -1.337 -0.121
C 1.208 -0.321 0.727
C 2.271 0.162 1.678
C -0.073 0.370 0.835
C -0.856 0.763 -0.210
C -1.993 1.584 -0.036
C -2.910 1.865 -1.125
N -3.385 2.375 -2.114
H 0.658 -1.692 -2.088
H 0.616 -3.079 -1.018
H -0.545 -1.766 -0.801
H 2.455 -1.755 -0.104
H 3.185 -0.418 1.574
H 1.929 0.081 2.711
H 2.504 1.212 1.498
H -0.374 0.674 1.834
H -0.552 0.536 -1.224
H -2.374 1.794 0.955
H -3.471 0.920 -0.718

Product (Å), at -41.4 kcal/mol:
C 0.473 -2.223 -0.856
C 1.434 -1.372 -0.087
C 1.161 -0.261 0.615
C 2.229 0.442 1.406
C -0.171 0.356 0.712
C -1.040 0.517 -0.289
C -2.375 1.184 -0.110
C -2.541 2.321 -1.020
N -2.669 3.208 -1.751
H 0.494 -1.990 -1.923
H 0.738 -3.274 -0.754
H -0.550 -2.089 -0.509
H 2.465 -1.709 -0.080
H 3.187 -0.065 1.315
H 1.959 0.478 2.463
H 2.349 1.473 1.070
H -0.431 0.767 1.684
H -0.798 0.184 -1.291
H -2.490 1.538 0.914
H -3.191 0.486 -0.309

Bond lengths, start to saddle to product (Å; atoms in order): C7–N9 1.56, 2.62, 2.62; C8–H20 1.08, 1.17, 2.07; C7–H20 2.45, 1.76, 1.09


CON1NC(=O)O1 → CON=N.O=C=O (retro-[2+2] cycloaddition)

Reactant (Å):
C 0.617 -0.317 1.844
O 0.923 -0.130 0.459
N -0.162 0.474 -0.134
N 0.222 0.670 -1.509
C -0.777 -0.233 -1.905
O -1.250 -0.557 -2.938
O -1.065 -0.638 -0.633
H 1.525 -0.718 2.281
H -0.198 -1.030 1.955
H 0.356 0.633 2.304
H 0.142 1.633 -1.807

Transition state (Å), 15.2 kcal/mol above it:
C 0.624 -0.361 1.773
O 0.970 -0.060 0.407
N 0.104 0.774 -0.094
N 0.256 0.754 -1.438
C -0.812 -0.333 -1.727
O -1.087 -0.616 -2.851
O -1.255 -0.687 -0.589
H 1.501 -0.837 2.192
H -0.227 -1.038 1.739
H 0.371 0.558 2.292
H -0.112 1.635 -1.786

Product (Å), at -53.4 kcal/mol:
C -0.384 0.098 1.447
O -0.130 0.228 0.047
N -0.414 1.524 -0.334
N -0.191 1.651 -1.537
C 1.066 -2.150 -1.110
O 1.464 -1.684 -2.092
O 0.680 -2.642 -0.130
H -0.168 -0.938 1.681
H -1.426 0.323 1.668
H 0.269 0.756 2.016
H -0.433 2.623 -1.739

Bond lengths, start to saddle to product (Å; atoms in order): N3–O7 1.52, 2.06, 4.31; N4–C5 1.40, 1.55, 4.03


CCC1=CC[SiH](SC)C=C1Cl → CCC1=C(Cl)C[SiH](SC)C=C1 ([1,5] hydrogen shift)

Reactant (Å):
C -1.063 -2.561 1.239
C -0.429 -1.538 2.180
C -0.000 -0.293 1.452
C 1.309 -0.033 1.272
C 1.897 1.127 0.515
Si 0.795 1.546 -0.922
S 1.143 0.149 -2.482
C -0.047 0.811 -3.693
C -0.894 1.406 -0.178
C -1.042 0.587 0.875
Cl -2.599 0.523 1.672
H -1.353 -3.459 1.783
H -1.954 -2.155 0.761
H -0.360 -2.844 0.456
H -1.130 -1.288 2.976
H 0.453 -1.973 2.653
H 2.009 -0.734 1.713
H 2.918 0.902 0.209
H 1.949 2.009 1.164
H 0.983 2.914 -1.449
H 0.200 1.838 -3.952
H 0.030 0.193 -4.582
H -1.061 0.753 -3.308
H -1.752 1.980 -0.504

Transition state (Å), 40.0 kcal/mol above it:
C -0.901 -2.685 1.293
C -0.303 -1.588 2.172
C 0.068 -0.371 1.369
C 1.410 -0.023 1.197
C 1.879 1.054 0.413
Si 0.855 1.461 -1.055
S 0.850 -0.006 -2.583
C -0.296 0.813 -3.741
C -0.590 1.643 0.089
C -0.888 0.541 0.906
Cl -2.514 0.422 1.526
H -1.146 -3.566 1.886
H -1.812 -2.337 0.811
H -0.198 -2.977 0.514
H -1.010 -1.320 2.957
H 0.597 -1.962 2.663
H 2.127 -0.571 1.799
H 2.924 1.317 0.532
H 0.730 1.971 0.727
H 1.155 2.788 -1.628
H 0.006 1.841 -3.925
H -0.252 0.258 -4.673
H -1.312 0.784 -3.357
H -1.378 2.375 -0.038

Product (Å), at -0.6 kcal/mol:
C -0.390 -2.834 1.617
C -0.195 -1.518 2.369
C 0.090 -0.382 1.425
C 1.506 -0.231 1.038
C 2.009 0.484 0.012
Si 0.832 1.402 -1.063
S 0.483 0.242 -2.805
C -0.572 1.413 -3.718
C -0.682 1.590 0.020
C -0.874 0.417 0.931
Cl -2.535 0.158 1.400
H -0.553 -3.658 2.310
H -1.252 -2.765 0.956
H 0.483 -3.069 1.008
H -1.077 -1.301 2.966
H 0.646 -1.614 3.059
H 2.187 -0.804 1.660
H 3.079 0.450 -0.152
H -0.557 2.494 0.630
H 1.299 2.742 -1.478
H -0.079 2.375 -3.828
H -0.737 0.986 -4.703
H -1.531 1.539 -3.224
H -1.580 1.746 -0.578

Bond lengths, start to saddle to product (Å; atoms in order): C5–H19 1.10, 1.50, 3.32; C9–H19 3.20, 1.50, 1.10